Computed reactions, easiest found (gas phase, no zero-point energy; products apart; closed-shell steps only; machine-learned potential, ±0.03 eV)

Start: CCCCNC(C)([SiH3])CC
1. CC.CCCC/N=C(\C)[SiH3]; activation energy 4.40 eV, reaction energy 0.61 eV

---

Start: C[C@@]12OC[C@@H](O1)S2
1. CC(=O)OCC=S; activation energy 0.55 eV, reaction energy -1.15 eV
2. CC(=S)OCC=O; activation energy 1.03 eV, reaction energy -0.78 eV